Computed reactions and their energies (gas phase, electronic energies; reactants and products apart)

**OC1CCCC(=S)C1**
1. C=C(S)CCCC=O; reaction energy +15.8 ± 0.6 kcal/mol
2. S[C@]12CCC[C@H](C1)O2; reaction energy +15.3 ± 0.6 kcal/mol
3. C=C(O)CCCC=S; reaction energy +21.9 ± 0.6 kcal/mol
4. O.S=C1C=CCCC1; reaction energy +8.6 ± 0.6 kcal/mol  (loss of water)
5. OC1CCC=C(S)C1; reaction energy +2.9 ± 0.6 kcal/mol  ([1,3] hydrogen shift)
6. C=CCC(O)CC=S; reaction energy +25.8 ± 0.6 kcal/mol
7. C=C1CCCC(O)S1; reaction energy +5.7 ± 0.6 kcal/mol  ([1,3] shift of a group)
8. O.S=C1CC=CCC1; reaction energy +13.5 ± 0.6 kcal/mol  (loss of water)
9. CC(=S)CCCC=O; reaction energy +11.8 ± 0.6 kcal/mol
10. CCCC(=S)CC=O; reaction energy +12.9 ± 0.6 kcal/mol

**C=NC1CN1.CPN(O)C=O**
1. C=N[C@H]1CN1[C@@H](O)N(O)PC; reaction energy +1.3 ± 0.8 kcal/mol  (addition)

**C=NSCN=S.CSC1=CC1O**
1. CSC1=CC1OCNSCN=S; reaction energy -16.5 ± 2.2 kcal/mol  (addition)